Computed reactions, easiest found (electronic energies, gas phase; reactants and products apart; ±0.6 kcal/mol)

# C=C(N)/C=C/F.CC1C=NPO1
1. C[C@H]1OPN2[C@H](F)C=C(N)C[C@H]12; barrier 20.5 kcal/mol, reaction energy -39.5 kcal/mol
2. C[C@H]1OPN2CC(N)=C[C@H](F)[C@@H]12; barrier 28.3 kcal/mol, reaction energy -34.0 kcal/mol
3. CC1C=NP(C/C(N)=C\CF)O1; barrier 29.6 kcal/mol, reaction energy -31.2 kcal/mol

# O=C(Br)N=C=CCBr
1. Br.O=C=NC#CCBr; barrier 40.6 kcal/mol, reaction energy 17.8 kcal/mol
2. O/C(Br)=N\C#CCBr; barrier 41.8 kcal/mol, reaction energy 17.1 kcal/mol
3. C=C/C(Br)=N\C(=O)Br; barrier 42.2 kcal/mol, reaction energy -11.9 kcal/mol
4. N#CC(CBr)C(=O)Br; barrier 52.9 kcal/mol, reaction energy -23.8 kcal/mol
5. O/C(Br)=N\C1=CC1Br; barrier 53.6 kcal/mol, reaction energy 27.2 kcal/mol

# CCCC1=NC(F)C=N1
1. CCCC1=NCC(F)=N1; barrier 27.6 kcal/mol, reaction energy -9.2 kcal/mol
2. CCCc1ncc(F)[nH]1; barrier 40.2 kcal/mol, reaction energy -13.5 kcal/mol
3. CC/C=C1\N=CC(F)N1; barrier 76.1 kcal/mol, reaction energy 0.7 kcal/mol
4. FC1CN=C2CCCN21; barrier 77.1 kcal/mol, reaction energy -15.5 kcal/mol